Calculated reaction energies (electronic energies, gas phase; products apart; closed-shell steps only; from a machine-learned potential, ±0.5 kcal/mol)

CNC#CC(C)O
1. CC=C=C=NC.O; ΔE = 10.7 kcal/mol  (loss of water)
2. CC=C=C(O)NC; ΔE = -7.3 kcal/mol  ([1,3] shift of a group)
3. C#CNC.CC=O; ΔE = 15.3 kcal/mol  (loss of acetaldehyde)
4. C=CC#CNC.O; ΔE = 11.3 kcal/mol  (loss of water)
5. CNC=C=C(C)O; ΔE = -8.9 kcal/mol  ([1,3] hydrogen shift)
6. CN=C=C=C(C)O.[H][H]; ΔE = 24.0 kcal/mol  (loss of hydrogen)

---

CS/C(C)=C(\Cl)CBr
1. C=C(Cl)C(C)(Br)SC; ΔE = 0.2 kcal/mol  ([1,3] shift of a group)
2. CC1(C)SC1(Cl)CBr; ΔE = -7.0 kcal/mol
3. CC(=S)C(C)(Cl)CBr; ΔE = -6.4 kcal/mol  ([1,3] shift of a group)
4. CSC(C)=C=CBr.Cl; ΔE = 26.4 kcal/mol  (loss of hydrogen chloride)
5. C=C([SH+]C)[C-](Cl)CBr; ΔE = 61.5 kcal/mol  ([1,3] hydrogen shift)

---

C=NC(C)(Cl)C=N
1. CC1=NCNC1Cl; ΔE = -18.5 kcal/mol
2. C=NC(=C)C=N.Cl; ΔE = 17.1 kcal/mol  (loss of hydrogen chloride)
3. C=NC(C)=C=N.Cl; ΔE = 27.9 kcal/mol  (loss of hydrogen chloride)
4. C#N.C/C(Cl)=C\N; ΔE = 6.2 kcal/mol  (loss of hydrogen cyanide)
5. CC1NCN=C1Cl; ΔE = -13.3 kcal/mol

---

CCC1(N)O/C1=C\F
1. CCC(=[NH2+])/C([O-])=C/F; ΔE = -10.7 kcal/mol  (ring opening)

---

C=C1C(=N)COC1(C)OC
1. C=O.CC1=C(C)C(=N)CO1; ΔE = 4.0 kcal/mol  (loss of formaldehyde)
2. COC1(C)OCC2=C1CN2; ΔE = 39.9 kcal/mol  (ring closure (ring of 4))
3. C=C1C(N)=COC1(C)OC; ΔE = -1.6 kcal/mol  ([1,3] hydrogen shift)
4. CO/C(C)=C(\C)C(=N)C=O; ΔE = 5.5 kcal/mol
5. C=CC(C)(OC)OCC#N; ΔE = 6.6 kcal/mol

---

C#C[C@@H]1C[C@](C)(C=O)O1
1. C#CC=C.CC(=O)C=O; ΔE = 4.2 kcal/mol  (retro-[2+2] cycloaddition)
2. C#CC=O.C=C(C)C=O; ΔE = 6.5 kcal/mol  (retro-[2+2] cycloaddition)
3. C#CC(O)CC(=C)C=O; ΔE = -8.5 kcal/mol
4. CC1(C=O)CC=C=CO1; ΔE = 4.4 kcal/mol  ([1,3] shift of a group)
5. C#CC(O)CC(C)=C=O; ΔE = -5.5 kcal/mol